Computed reactions, easiest found (gas phase, no zero-point energy; reactants and products apart; closed-shell steps only; machine-learned potential, ±0.7 kcal/mol)

reaction, reaction energy, barrier (kcal/mol)
CNC.N#CC1C=CCC1>>CN(C)[C@@H]1CCC[C@H]1C#N,-20.1,48.2
CNC.N#CC1C=CCC1>>CN(C)C(=N)C1C=CCC1,-13.6,50.5
CNC.N#CC1C=CCC1>>CN(C)[C@@H]1CCC[C@@H]1C#N,-19.7,51.1
COC(O)(CCl)C(C)C>>CC(C)C(=O)CCl.CO,12.4,43.8
COC(O)(CCl)C(C)C>>COC(=O)CC(C)C.Cl,-9.7,59.2
COC(O)(CCl)C(C)C>>CC(C)/C(O)=C/Cl.CO,18.3,63.4
COC(O)(CCl)C(C)C>>CO/C(=C/Cl)C(C)C.O,18.3,66.6
COC(O)(CCl)C(C)C>>CO/C(=C\Cl)C(C)C.O,21.5,68.4
COC(O)(CCl)C(C)C>>CCl.COC(=O)C(C)C,-2.8,75.8
COC(O)(CCl)C(C)C>>CCC.COC(=O)CCl,2.0,83.5
BC(F)C(O)=C=C[SiH3]>>BC(=C\[SiH3])/C(O)=C\F,-13.8,1.5
BC(F)C(O)=C=C[SiH3]>>BO.FC=C=C=C[SiH3],-11.7,31.4
BC(F)C(O)=C=C[SiH3]>>BCC(O)=C=C[SiH2]F,-55.5,41.3
C/C(S)=N/C#N.S=c1cn[nH]o1>>C/C(S)=N/C(=N)C1N=NOC1=S,-16.7,24.4
C/C(S)=N/C#N.S=c1cn[nH]o1>>C[C@@]1(S)N=C=N[C@]2(C=NNO2)S1,26.6,32.8
C/C(S)=N/C#N.S=c1cn[nH]o1>>C[C@@]1(S)N=C=N[C@@]2(C=NNO2)S1,25.6,35.5
C/C(S)=N/C#N.S=c1cn[nH]o1>>C[C@@]1(S)N=C=N[C@@H]2C(=S)ONN21,37.1,44.7
C/C(S)=N/C#N.S=c1cn[nH]o1>>C/C(S)=N/C(=N)SC1=C=NNO1,41.1,48.8
C/C(S)=N/C#N.S=c1cn[nH]o1>>C[C@@]1(S)N=C=NS[C@]12C=NNO2,30.9,51.7
CCC1C=CCC1.NN>>CC[C@@H]1CCC[C@H]1NN,-18.9,54.4
O=C1OCC(=S)/C(=C\F)O1>>O=C1OC=C(S)/C(=C\F)O1,0.9,57.9
O=C1OCC(=S)/C(=C\F)O1>>C=C1SOC(=O)O/C1=C/F,13.7,64.7
O=C1OCC(=S)/C(=C\F)O1>>O=C1OCC(=S)C(=O)C1F,-2.5,64.8
O=C1OCC(=S)/C(=C\F)O1>>O=C1OCC(=C=CF)SO1,28.2,76.8
O=C1OCC(=S)/C(=C\F)O1>>O=CO/C(=C/F)C(=S)C=O,12.9,85.2